Reactions found by calculation (gas phase, no zero-point energy; products apart; closed-shell steps only; from a machine-learned potential)

CN/C=C/[C@](C)(Cl)[CH2:1][C@H:2]1[NH:3][O:4]1 → CN/C=C/C(C)(Cl)[CH2:1][NH:3][CH:2]=[O:4] (rearrangement): broken C1–C2, N3–O4; formed C1–N3; ΔE = -64.5 ± 0.8 kcal/mol   barrier 42.9 ± 2.2 kcal/mol

CN/[CH:1]=C/[C@:2](C)(Cl)[CH2:3][C@H:4]1NO1 → CN[CH2:1]/C=[C:2](\C)Cl.N1O[C:4]1=[CH2:3] (fragmentation): broken C2–C3, C4–H5; formed C1–H5; ΔE = +38.7 ± 0.8 kcal/mol   barrier 81.0 ± 0.8 kcal/mol